Easiest reactions found, calculated (gas phase, electronic energies; reactants and products apart; machine-learned potential)

**C=CC=C.N#CB(O)O**
- OB(O)C1=NCC=CC1: barrier 1.39 ± 0.03 eV   ΔE -0.83 ± 0.03 eV  ([4+2] cycloaddition)
- C=CC(C)OB(O)C#N: barrier 2.20 ± 0.03 eV   ΔE -0.51 ± 0.03 eV  (addition)
- C=C=CCC(=N)B(O)O: barrier 2.28 ± 0.03 eV   ΔE 0.50 ± 0.03 eV  (addition)
- C=CCCOB(O)C#N: barrier 2.47 ± 0.03 eV   ΔE -0.39 ± 0.03 eV  (addition)
- C=C=CC/N=C/B(O)O: barrier 2.52 ± 0.03 eV   ΔE 0.78 ± 0.03 eV  (addition)

**N=C1[C@@]2(N)C[C@@]12N=O**
- C=C(N)C(=N)C#[N+][O-]: barrier 0.67 ± 0.09 eV   ΔE -1.60 ± 0.02 eV
- N=C1C/C(=N\O)C1=N: barrier 0.98 ± 0.03 eV   ΔE -1.65 ± 0.02 eV

**N.N#CC(=O)O**
- N#CC(N)(O)O: barrier 1.53 ± 0.02 eV   ΔE -0.10 ± 0.02 eV  (addition)
- N#CC(N)=O.O: barrier 1.77 ± 0.02 eV   ΔE -0.21 ± 0.02 eV
- NC1=NC1(O)O: barrier 2.25 ± 0.02 eV   ΔE 1.06 ± 0.02 eV
- NN=C=C(O)O: barrier 3.25 ± 0.02 eV   ΔE 2.43 ± 0.02 eV  (addition)

**C=P.CS(=O)(=O)C#N**
- C=S(=O)(C#N)OPC: barrier 1.70 ± 0.03 eV   ΔE 0.41 ± 0.02 eV  (addition)
- C=P/N=C/S(C)(=O)=O: barrier 1.91 ± 0.02 eV   ΔE -1.10 ± 0.02 eV  (addition)
- CS1(=O)(C#N)OCP1: barrier 2.06 ± 0.02 eV   ΔE 1.06 ± 0.03 eV  ([2+2] cycloaddition)